Calculated reactions, lowest barriers found (gas phase, electronic energies; products apart; closed-shell steps only; from a machine-learned potential)

reaction, barrier, reaction energy (kJ/mol)
CCC(=O)OC(=O)CC1CC1>>CCC(=O)O.O=C=CC1CC1,185 ± 2,108 ± 2
CCC(=O)OC(=O)CC1CC1>>C/C=C(/O)OC(=O)CC1CC1,321 ± 2,70 ± 2
CCC(=O)OC(=O)CC1CC1>>C=CCCC(=O)CC.O=C=O,326 ± 2,-55 ± 2
CCC(=O)OC(=O)CC1CC1>>CCC(=O)O/C(O)=C/C1CC1,326 ± 2,73 ± 2
CCC(=O)OC(=O)CC1CC1>>O=C1CCC(O)(CC2CC2)O1,348 ± 2,-21 ± 2
CCC(=O)OC(=O)CC1CC1>>CCOC(=O)CC1CC1.[C-]#[O+],394 ± 2,52 ± 2
C#CCC(=O)OC(=O)CC(=O)O>>C#CCC(=O)O.O=C=CC(=O)O,140 ± 2,74 ± 2
C#CCC(=O)OC(=O)CC(=O)O>>C#CCC(=O)OC(=C)O.O=C=O,141 ± 2,40 ± 2
C#CCC(=O)OC(=O)CC(=O)O>>C#CC=C=O.O=C(O)CC(=O)O,152 ± 2,89 ± 2
C#CCC(=O)OC(=O)CC(=O)O>>C#CCC(=O)OC(=O)C=C(O)O,275 ± 2,31 ± 2
C#CCC(=O)OC(=O)CC(=O)O>>C#CCC(=O)O/C(O)=C\C(=O)O,279 ± 2,45 ± 2
CC(=O)OC(=O)CS(C)(=O)=O>>CC(=O)O.CS(=O)(=O)C=C=O,150 ± 3,98 ± 3
CC(=O)OC(=O)CS(C)(=O)=O>>C=C=O.CS(=O)(=O)CC(=O)O,161 ± 3,109 ± 3
CC(=O)OC(=O)CS(C)(=O)=O>>CC(=O)OC(=O)C=S(C)(=O)O,225 ± 3,128 ± 3
CC(=O)OC(=O)CS(C)(=O)=O>>C=S(=O)(O)CC(=O)OC(C)=O,273 ± 3,191 ± 3
CC(=O)OC(=O)CS(C)(=O)=O>>CC(=O)O/C(O)=C/S(C)(=O)=O,285 ± 3,45 ± 3
CC(=O)OC(=O)CS(C)(=O)=O>>C=S1(=O)CC(O)(OC(C)=O)O1,295 ± 3,225 ± 3
CCCC(=O)OC(=O)CC(C)C>>C=C(O)OC(=O)CCC.C=CC,287 ± 2,182 ± 2
CCCC(=O)OC(=O)CC(C)C>>C=C.C=C(O)OC(=O)CC(C)C,302 ± 2,194 ± 2
CCCC(=O)OC(=O)CC(C)C>>CCCC1(O)OC(=O)CC1(C)C,346 ± 2,-11 ± 2
CCCC(=O)OC(=O)CC(C)C>>CCCC(=O)OCC(C)C.[C-]#[O+],382 ± 2,51 ± 2
CC(C)(C)CC(=O)OC(=O)CC#N>>CC(C)(C)CC(=O)CC#N.O=C=O,280 ± 4,-37 ± 4
CC(C)(C)CC(=O)OC(=O)CC#N>>CC(C)(C)/C=C(\O)OC(=O)CC#N,345 ± 4,81 ± 4
CC(C)(C)CC(=O)OC(=O)CC#N>>CC(C)(C)CC(=O)OC(=O)C=C=N,350 ± 4,81 ± 4
C#CCC(=O)OC(=O)Cc1ccc(C(F)(F)F)cc1>>C#C/C=C(/O)OC(=O)Cc1ccc(C(F)(F)F)cc1,286 ± 6,43 ± 6
C#CCC(=O)OC(=O)Cc1ccc(C(F)(F)F)cc1>>O=C(Cc1ccc(C(F)(F)F)cc1)OC1C=C=CO1,343 ± 6,215 ± 6